Calculated relative energies of isomers, kJ/mol (gas phase, electronic energies; best shapes found; from a machine-learned potential)

isomer,energy
C[C@H]1CC[C@](C)(Cl)O1,0
C[C@H]1CC[C@H](CCl)O1,34 ± 2
C/C(Cl)=C/CC(C)O,67 ± 2
C=C(Cl)CCC(C)O,76 ± 2

---

isomer,energy
C/C=C1/C=NCC1,0
CCC1=CN=CC1,1 ± 2
C[C@H]1[C@@H]2CC=N[C@H]12,42 ± 2

---

isomer,energy
C/C(=C/P(C)C)Cc1ccccc1,0
CP(C)/C=C/CCc1ccccc1,13 ± 4
CP(C)[C@H]1C[C@@H]1Cc1ccccc1,31 ± 4

---

isomer,energy
CC(=O)/C=C/C=C(C)C,0
C=C(C)C/C=C/C(C)=O,26 ± 2
C=C(C)[C@H]1C[C@@H]1C(C)=O,43 ± 2
C=C(C)[C@H]1C[C@@H]1C(=C)O,99 ± 2
C=C(C)C1C/C1=C(\C)O,136 ± 2

---

isomer,energy
CC(=O)C(N)CCC#N,0
N#CCCC(N)CC=O,23 ± 3
N#CCC[C@H](N)[C@@H]1CO1,115 ± 3

---

isomer,energy
C=C1CS[C@H](F)[C@@]1(F)C=O,0
C=C1CS[C@H](F)[C@]1(F)C=O,2 ± 3
C=C1COCC1(F)C(F)=S,49 ± 3
C=C(C)C(F)(C=O)C(F)=S,50 ± 3
C=C1C[C@H](O)[C@]1(F)C(F)=S,84 ± 3
C=C1C[C@H](O)[C@@]1(F)C(F)=S,86 ± 3

---

isomer,energy
CC1=C(C)C(F)C(N)=NC1,0
C=C1CC(=N)[C@H](F)[C@@]1(C)N,56 ± 3
C=C(C)[C@](C)(N)[C@@H](F)C#N,70 ± 3

---

isomer,energy
CSCC(N)Cl,0
CSC(Cl)CN,24 ± 2
CNC(Cl)CS,28 ± 2

---

isomer,energy
CCC(N)c1ccc(N)cc1,0
NC1=C[C@H]2CC[C@@H](N)C2=CC1,84 ± 3
CC[C@H](N)C1=C[C@H]2N[C@H]2C=C1,186 ± 3

---

isomer,energy
C/C=C\CC(O)C=O,0
C[C@H]1[C@@H](C)O[C@H]1C=O,34 ± 1
C=CC(C)O/C=C\O,69 ± 1
C[C@H]1O[C@@H]2[C@H]1C[C@@H]2O,86 ± 1